Isomers by computed energy, kJ/mol (electronic energies, gas phase; best shapes found; ±3 kJ/mol)

CN1C=CNC(=S)C1N  0
CN1C=CN=C(S)C1N  43
C/N=C/CNC(=S)C=N  46
CN1CC=[NH+]C([S-])=C1N  98

C[SiH2]C(=O)/C(C)=C/C=O  0
C[SiH2]C(=O)C(C)=C=CO  87
C[SiH2]C1(O)C(C)=C1C=O  152
C/[SiH]=C(\O)C(C)=C=CO  197